Computed activation energies (gas phase, no zero-point energy; relative to separate molecules; closed-shell steps only)

C/N=C(/N)C=O.C=CC#N
1. C=CC(=N)C(N)(C=O)N=C; barrier 40.8 ± 0.7 kcal/mol  (addition)
2. C/N=C(/N)CC(C#N)C=O; barrier 56.1 ± 0.7 kcal/mol
3. CN(C(=N)C=O)C1CC1=N; barrier 63.1 ± 0.8 kcal/mol
4. C=CC(=N)N/C(C=O)=N/C; barrier 64.0 ± 0.7 kcal/mol  (addition)


CC/C(C)=C/P(N)N
1. CC/C(C)=C/P=N.N; barrier 49.3 ± 0.6 kcal/mol  (loss of ammonia)
2. CC/C(C)=[C-]/P(N)[NH3+]; barrier 61.2 ± 0.6 kcal/mol  ([1,3] hydrogen shift)
3. C/C=C(C)\C=P\N.N; barrier 64.0 ± 0.6 kcal/mol  (loss of ammonia)
4. C=C(C)CC.N=PN; barrier 77.2 ± 2.1 kcal/mol
5. CC[C@@H](C)[C@H]1NP1N; barrier 78.4 ± 0.6 kcal/mol
6. C=C(CC)CP(N)N; barrier 79.8 ± 0.6 kcal/mol  ([1,3] hydrogen shift)


C=CC(=C)CCC(O)CO
1. OCC(O)CCC1=CCC1; barrier 45.8 ± 0.4 kcal/mol  (ring closure (ring of 4))
2. C=C[C@@H]1CC[C@H](CO)OC1; barrier 72.3 ± 0.4 kcal/mol
3. C=CC(=C)CC/C=C\O.O; barrier 75.9 ± 0.4 kcal/mol  (loss of water)
4. C=CC(=C)CCC(=C)O.O; barrier 80.3 ± 0.4 kcal/mol  (loss of water)
5. C=C1CC[C@@H](O)[C@H](O)CC1; barrier 93.3 ± 0.4 kcal/mol


C=C=C1SCC(C)C1=O
1. C#CC1=C(O)C(C)CS1; barrier 46.8 ± 0.7 kcal/mol  ([1,5] hydrogen shift)
2. CC1CSc2ccoc21; barrier 53.8 ± 0.6 kcal/mol
3. C=C1OC2=C1SCC2C; barrier 54.9 ± 0.7 kcal/mol  (ring closure (ring of 4))
4. C=C[C@@]12C[C@@H](CS1)C2=O; barrier 68.4 ± 0.6 kcal/mol
5. C=C=C1SCC(C)=C1O; barrier 76.1 ± 0.7 kcal/mol  ([1,3] hydrogen shift)


C=C=C(OC)ON(CC)CN
1. C=CC(=O)OC.CC/N=C/N; barrier 19.1 ± 0.8 kcal/mol
2. C/C=N/CN.C=CC(=O)OC; barrier 22.0 ± 0.8 kcal/mol
3. C=O.CC#CON(CC)CN; barrier 54.5 ± 0.8 kcal/mol  (loss of formaldehyde)
4. C=C=C(OC)ONCC.C=N; barrier 65.6 ± 0.8 kcal/mol


C[C@@H]1C=C(O)C[Si@H]1C
1. C[C@@H]1CC(=O)C[Si@H]1C; barrier 59.9 ± 0.6 kcal/mol  ([1,3] hydrogen shift)
2. C=C(O)/C=C(/C)[SiH2]C; barrier 71.9 ± 0.6 kcal/mol
3. C.C[SiH]1C=CC(O)=C1; barrier 77.2 ± 0.6 kcal/mol  (loss of methane)
4. CC(C=C=O)[SiH](C)C; barrier 81.1 ± 0.6 kcal/mol
5. C[C@@H]1C=C=C[Si@H]1C.O; barrier 89.1 ± 0.6 kcal/mol  (loss of water)


NCC1=C(CN)OC(=O)NC1
1. NCC1=C(CN)OC(O)=NC1; barrier 48.9 ± 0.8 kcal/mol  ([1,3] hydrogen shift)
2. C=C(CN)C(=O)CN.N=C=O; barrier 54.5 ± 0.8 kcal/mol  (retro-[4+2] cycloaddition)
3. C=C1CNC(=O)O/C1=C/N.N; barrier 60.0 ± 0.8 kcal/mol  (loss of ammonia)
4. NC/C(O)=C(\CN)CN=C=O; barrier 67.5 ± 0.8 kcal/mol
5. NCC(=O)C(CN)CN=C=O; barrier 70.7 ± 0.8 kcal/mol
6. NCC1=C2CNC(O)(NC1)O2; barrier 74.8 ± 0.8 kcal/mol


CC(=C=O)C(=O)N=O
1. C=C1C(=O)ON=C1O; barrier 55.5 ± 2.1 kcal/mol
2. COC(=C=C=O)N=O; barrier 88.3 ± 2.1 kcal/mol  ([1,3] shift of a group)
3. O=CC1=C(N=O)OC1; barrier 92.0 ± 2.1 kcal/mol